Computed reactant, transition state and product (gas phase, no zero-point energy; from a machine-learned potential, ±0.6 kcal/mol)

C=CC1(N)CCCCC1 → C=CCCC/C(N)=C\C

24
reactant, positions in Å
C -2.12 -1.58 0.88
C -1.63 -1.05 -0.24
C -0.69 0.12 -0.39
N -1.35 1.20 -1.15
C -0.25 0.71 0.96
C 1.09 1.42 0.83
C 2.20 0.39 0.55
C 1.66 -0.79 -0.28
C 0.55 -0.31 -1.20
H -2.82 -2.40 0.83
H -1.85 -1.22 1.86
H -1.95 -1.47 -1.19
H -2.26 1.39 -0.74
H -1.52 0.89 -2.10
H -0.16 -0.08 1.71
H -1.02 1.39 1.31
H 1.32 1.98 1.73
H 1.02 2.13 0.01
H 3.02 0.87 0.01
H 2.61 0.02 1.49
H 2.47 -1.25 -0.86
H 1.26 -1.57 0.38
H 0.89 0.55 -1.78
H 0.26 -1.09 -1.92

24
transition state, 59.2 kcal/mol above the reactant
C -0.84 -1.90 0.68
C -1.54 -0.96 -0.17
C -0.86 0.30 -0.43
N -1.53 1.22 -1.34
C -0.41 1.07 0.83
C 1.07 1.45 0.85
C 1.95 0.21 0.79
C 1.54 -0.66 -0.36
C 0.52 -0.15 -1.24
H -1.21 -2.92 0.64
H -0.75 -1.59 1.73
H -2.16 -1.35 -0.97
H -2.41 1.51 -0.93
H -1.77 0.74 -2.20
H -0.62 0.46 1.72
H -1.03 1.96 0.90
H 1.28 2.02 1.76
H 1.29 2.11 0.01
H 3.01 0.49 0.71
H 1.86 -0.35 1.73
H 2.11 -1.54 -0.61
H 0.26 -1.85 0.33
H 0.75 0.82 -1.68
H 0.24 -0.84 -2.04

24
product, 13.8 kcal/mol relative to the reactant
C -1.13 -2.00 0.78
C -1.58 -0.93 -0.16
C -1.31 0.37 -0.08
N -1.62 1.26 -1.13
C -0.56 1.05 1.03
C 0.90 1.40 0.72
C 1.86 0.20 0.69
C 2.03 -0.53 -0.61
C 1.46 -0.24 -1.78
H -1.95 -2.67 1.04
H -0.73 -1.60 1.70
H -2.14 -1.27 -1.03
H -2.01 2.14 -0.81
H -2.23 0.85 -1.82
H -0.59 0.43 1.93
H -1.08 1.97 1.28
H 1.24 2.08 1.50
H 0.96 1.95 -0.22
H 2.85 0.54 1.00
H 1.55 -0.52 1.46
H 2.73 -1.36 -0.57
H -0.34 -2.61 0.32
H 0.74 0.56 -1.89
H 1.68 -0.83 -2.65

Bond lengths, start to saddle to product (Å; atoms in order): C3–C9 1.54, 1.66, 3.30; C8–H22 1.09, 1.88, 3.29; C1–H22 3.42, 1.16, 1.09